Computed reactions and their energies (gas phase, electronic energies; products apart; from a machine-learned potential, ±0.7 kcal/mol)

product, reaction energy (kcal/mol)

# C=NOC(C)(Cl)C(C)(Cl)Cl
C=NOC(=C)C(C)(Cl)Cl.Cl	19.8
C#N.CC(O)(Cl)C(C)(Cl)Cl	-28.8
C=NCl.CC(=O)C(C)(Cl)Cl	0.2
C=C(Cl)C(C)(Cl)Cl.CN=O	33.7